Calculated relative energies of isomers, eV (electronic energies, gas phase; best shapes found; ±0.02 eV)

isomer,energy
CCO[C@H]1CC=C(S)[C@@H]1C,0.00
C=C[C@@](S)(CC)[C@H](C)C=O,0.24
CCO[C@]12CC[C@@]1(S)[C@@H]2C,1.25

---

isomer,energy
CC(C)OC(=O)Cc1ccco1,0.00
CC(C)OC(=O)/C=C1\C=CCO1,0.32
CC(C)O/C(O)=C\c1ccco1,1.00
CC(C)OC(=O)C=C=C/C=C\O,1.48